Hydrogen shift: 12 computed examples (electronic energies, gas phase; closed-shell steps only; from a machine-learned potential, ±0.8 kcal/mol)

barrier, reaction energy in kcal/mol
Fc1c[nH]c2ccccc12 | FC1=C2C=CC=CC2N=C1 | 56 | 38
C[N+](C)=C(O)Cc1ccc(N)cc1 | C[N+](C)=C(O)CC1=CCC(=N)C=C1 | 84 | 35
N#CCc1c[nH]c2ccccc12 | N#CCC1=c2ccccc2=NC1 | 55 | 28
COCc1c[nH]c2ccccc12 | COCC1=C2C=CC=CC2N=C1 | 59 | 41
COc1c[nH]c2ccccc12 | COC1=C2C=CC=CC2N=C1 | 56 | 37
Sc1c[nH]c2ccccc12 | SC1=c2ccccc2=NC1 | 54 | 26
COCc1c[nH]c2ccccc12 | COCC1=c2ccccc2=NC1 | 55 | 28
C=C1C=C(C)NCC1 | C=C1C=C(C)[NH2+]C[CH-]1 | 74 | 67
c1ccc2c(C3CO3)c[nH]c2c1 | c1ccc2c(c1)=NCC=2C1CO1 | 54 | 27
CSc1c[nH]c2ccccc12 | CSC1=C2C=CC=CC2N=C1 | 59 | 40
FC(F)(F)c1c[nH]c2ccccc12 | FC(F)(F)C1=c2ccccc2=NC1 | 56 | 30
Brc1c[nH]c2ccccc12 | BrC1=C2C=CC=CC2N=C1 | 57 | 39